Computed reactant, transition state and product (gas phase, no zero-point energy; from a machine-learned potential, ±1.3 kcal/mol)

CC(Cl)/C=C1/NO1 → C[C@H](Cl)[C@@H]1NC1=O ([1,3] shift of a group)

Start (Å)
C 0.0 -1.6 1.1
C 0.2 -0.9 -0.2
Cl 1.5 -1.8 -1.1
C 0.5 0.5 -0.1
C -0.2 1.4 -0.8
N -0.4 2.8 -1.1
O -1.2 1.6 -1.6
H -0.8 -1.1 1.7
H -0.2 -2.6 1.0
H 0.9 -1.4 1.7
H -0.7 -1.1 -0.8
H 1.4 0.8 0.4
H -0.9 3.2 -0.4

Saddle point (Å), 13.4 kcal/mol above the start
C 0.1 -1.5 1.2
C 0.1 -0.9 -0.2
Cl 1.3 -1.8 -1.2
C 0.4 0.5 -0.1
C -0.2 1.5 -0.9
N -0.2 2.8 -0.9
O -1.1 1.4 -1.8
H -0.7 -1.1 1.8
H -0.1 -2.6 1.1
H 1.1 -1.4 1.7
H -0.9 -1.0 -0.7
H 1.3 0.9 0.5
H -1.1 3.2 -0.7

Product (Å), -42.6 kcal/mol from the start
C 0.2 -1.0 1.4
C 0.0 -0.8 -0.1
Cl 1.1 -2.0 -1.0
C 0.5 0.6 -0.5
C -0.3 1.3 -1.6
N -0.5 1.8 -0.3
O -0.7 1.4 -2.7
H -0.5 -0.2 1.9
H -0.2 -2.0 1.7
H 1.2 -0.8 1.7
H -1.0 -1.0 -0.5
H 1.5 0.9 -0.3
H -1.4 1.6 0.2

Changing bonds at start, saddle and product (Å; atoms numbered as listed): N6–O7 1.57, 1.95, 2.43; C4–N6 2.60, 2.49, 1.53